Calculated relative energies of isomers, kcal/mol (electronic energies, gas phase; best shapes found; ±0.8 kcal/mol)

C=C/C=C1\CCCC1P(C)C < CP(C)C1CCC=C1C1CC1 < C/C=C\C(=C\P(C)C)C1CC1 < C=C/C(=C(\C)P(C)C)C1CC1
0.0, 8.2, 24.1, 26.2